Calculated reactions and barriers (electronic energies, gas phase; relative to separate molecules; products apart, ions in contact; closed-shell steps only)

reactant: CC1=C[C:1]2(S1)[N:2]=[N:3][O:4]2
product: CC1=C[C:1](=[O:4])S1.[N:2]#[N:3]
bonds: broken C1–N2, N3–O4
reaction energy: -394 ± 2 kJ/mol
barrier: 73 ± 3 kJ/mol

reactant: CC1=C[C:1]2(N=NO2)[S:2]1
product: CC(/C=[C:1]1\N=NO1)=[S:2]
bonds: broken C1–S2
reaction energy: -17 ± 3 kJ/mol
barrier: 80 ± 2 kJ/mol

reactant: CC1=C[C:1]2(N=N[O:2]2)S1
product: CC1=C/[C:1](=N\N=[O:2])S1
bonds: broken C1–O2
reaction energy: -15 ± 2 kJ/mol
barrier: 105 ± 3 kJ/mol

reactant: C([CH3:1])#[N:2].CN(C)[CH:4]=[CH2:3]
product: CN(C)[CH:4]([N:2]=C=[CH2:1])[CH3:3]
bonds: broken C1–H5; formed N2–C4, H5–C3
reaction energy: 35 ± 2 kJ/mol
barrier: 146 ± 2 kJ/mol

reactant: C(#[N:1])[CH3:2].CN(C)[CH:4]=[CH2:3]
product: CN(C)[CH2:4][CH2:3][N:1]=C=[CH2:2]
bonds: broken C2–H5; formed N1–C3, H5–C4
reaction energy: 58 ± 2 kJ/mol
barrier: 234 ± 3 kJ/mol

reactant: C[C:1]#[N:2].C[N:4](C=[CH2:3])[CH3:5]
product: C/[C:1](=[N:2]/[CH3:5])[CH2:3]/C=[N:4]\C
bonds: broken N4–C5; formed C1–C3, N2–C5
reaction energy: -12 ± 2 kJ/mol
barrier: 343 ± 9 kJ/mol

reactant: CN(C)[CH:5]=[CH2:4].[C:1](#[N:2])[CH3:3]
product: CN(C)[CH:5]1[N:2]=[CH:1][CH2:3][CH2:4]1
bonds: broken C3–H6; formed C1–H6, N2–C5, C3–C4
reaction energy: -60 ± 2 kJ/mol
barrier: 347 ± 2 kJ/mol

reactant: C[N+:2](=[CH2:1])[CH2:3]C#[CH:4]
product: C(=[CH2:3])=[CH2:4].C[N+:2]#[CH:1]
bonds: broken C1–H5, N2–C3; formed C4–H5
reaction energy: 125 ± 2 kJ/mol
barrier: 250 ± 2 kJ/mol

reactant: C=[N+:1]([CH3:2])[CH2:3]C#[CH:4]
product: C(=[CH2:3])=[CH2:4].C=[N+:1]=[CH2:2]
bonds: broken N1–C3, C2–H5; formed C4–H5
reaction energy: 145 ± 2 kJ/mol
barrier: 259 ± 2 kJ/mol

reactant: C[N+](=[CH2:1])[CH2:2][C:3]#[CH:4]
product: C[N+]1=[CH:2][CH:3]=[CH:4][CH2:1]1
bonds: broken C2–H5; formed C1–C4, C3–H5
reaction energy: -201 ± 2 kJ/mol
barrier: 295 ± 2 kJ/mol

reactant: C[N+](C[C:2]#[CH:3])=[CH2:1]
product: C[N+]1=[CH:1][C:2](=[CH2:3])C1
bonds: broken C1–H4; formed C1–C2, C3–H4
reaction energy: -68 ± 2 kJ/mol
barrier: 341 ± 2 kJ/mol

reactant: C[CH:1](C1=[C:4](Cl)CC1=O)[CH:2]=[S:3]
product: C[C:1]1=C2C(=O)C[C:4]2(Cl)[S:3][CH2:2]1
bonds: broken C1–H5; formed C2–H5, S3–C4
reaction energy: -43 ± 3 kJ/mol
barrier: 193 ± 3 kJ/mol

reactant: C[CH:1](C=[S:2])[C:3]1=[C:4](Cl)CC1=O
product: C[C:1]1=C[S:2][C@@:4]2(Cl)CC(=O)[C@@H:3]12
bonds: broken C1–H5; formed S2–C4, C3–H5
reaction energy: -84 ± 3 kJ/mol
barrier: 210 ± 3 kJ/mol

reactant: C[CH:1](C=[S:2])C1=C(Cl)C[C:3]1=[O:4]
product: C[C:1]1=C[S:2][C:3]2([OH:4])CC(Cl)=C12
bonds: broken C1–H5; formed S2–C3, O4–H5
reaction energy: 4 ± 3 kJ/mol
barrier: 225 ± 3 kJ/mol

reactant: CC(C1=[C:3](Cl)CC1=[O:4])[CH:1]=[S:2]
product: C[C@@H]1C2=C3C[C@:3]2(Cl)[S:2][C@@H:1]1[O:4]3
bonds: formed C1–O4, S2–C3
reaction energy: 187 ± 3 kJ/mol
barrier: 228 ± 3 kJ/mol

reactant: C[CH:1](C=[S:2])C1=C(Cl)CC1=O
product: C/[C:1](=C\[SH:2])C1=C(Cl)CC1=O
bonds: broken C1–H3; formed S2–H3
reaction energy: -28 ± 3 kJ/mol
barrier: 241 ± 3 kJ/mol

reactant: CO[C@@]1(Cl)[CH2:1][C@H:2]1[PH2:3]
product: COC(Cl)([CH3:1])[CH:2]=[PH:3]
bonds: broken C1–C2, P3–H4; formed C1–H4
reaction energy: -45 ± 2 kJ/mol
barrier: 266 ± 9 kJ/mol

reactant: CC(=O)C[C:1]#[N:2].COC(C=[CH2:4])=[CH2:3]
product: COC1=C[CH2:4][C:1](CC(C)=O)=[N:2][CH2:3]1
bonds: formed C1–C4, N2–C3
reaction energy: -104 ± 4 kJ/mol
barrier: 134 ± 4 kJ/mol

reactant: NC(N=[C:2]=C=O)=[CH2:1]
product: NC1=N[C:2](=C=O)[CH2:1]1
bonds: formed C1–C2
reaction energy: -64 ± 2 kJ/mol
barrier: 116 ± 9 kJ/mol

reactant: C=[C:1]([NH2:2])[N:3]=C=[C:4]=O
product: C=[C:1]=[NH:2].O=[CH:4]C#[N:3]
bonds: broken C1–N3, N2–H5; formed C4–H5
reaction energy: -16 ± 2 kJ/mol
barrier: 143 ± 2 kJ/mol

reactant: C1=[CH:3]C[CH:4]=C1.N#COc1ccc[cH:1][cH:2]1
product: N#COC1=CC=C[C@H:1]2[C@@H:2]1[C@@H:4]1C=C[C@H:3]2C1
bonds: formed C1–C3, C2–C4
reaction energy: 9 ± 4 kJ/mol
barrier: 128 ± 4 kJ/mol

reactant: C1=[CH:3]C[CH:4]=C1.N#CO[c:1]1cccc[cH:2]1
product: N#CO[C@@:1]12C=CC=C[C@@H:2]1[C@H:3]1C=C[C@@H:4]2C1
bonds: formed C1–C4, C2–C3
reaction energy: 1 ± 4 kJ/mol
barrier: 129 ± 4 kJ/mol

reactant: C1=[CH:3]C[CH:4]=C1.N#COc1cc[cH:2][cH:1]c1
product: N#COC1=C[C@@H:1]2[C@H:2](C=C1)[C@H:4]1C=C[C@@H:3]2C1
bonds: formed C1–C3, C2–C4
reaction energy: 15 ± 4 kJ/mol
barrier: 134 ± 4 kJ/mol

reactant: C1=C[CH:4]=C[CH2:3]1.c1ccc(O[C:1]#[N:2])cc1
product: C1=C[CH:4]([C:1](Oc2ccccc2)=[NH:2])C=[CH:3]1
bonds: broken C3–H5; formed C1–C4, N2–H5
reaction energy: -103 ± 4 kJ/mol
barrier: 135 ± 4 kJ/mol

reactant: C1=[CH:2]C[CH:3]=C1.N#COc1ccc[cH:1]c1
product: N#COc1ccc[c:1]([CH:2]2C=C[CH2:3]C2)c1
bonds: broken C1–H4; formed C1–C2, H4–C3
reaction energy: -89 ± 4 kJ/mol
barrier: 197 ± 4 kJ/mol